O=C/C=C\F with 6 partners: lowest calculated barriers found (gas phase, electronic energies; relative to separate molecules; ±3 kJ/mol)

| partner | products | barrier (kJ/mol) | reaction energy (kJ/mol) |
|---|---|---|---|
| pyrrole | O=C[C@@H]1[C@H](F)[C@@H]2C=C[C@H]1N2 | 101 | -18 |
| phenol | O=CC[C@@H](F)[C@@H]1C=CC=CC1=O | 133 | -25 |
| phosphaethene | FC1C=COPC1 | 67 | -204 |
| methylamine | CNC(F)/C=C\O | 43 | -87 |
| acetic acid | CC(=O)OC(F)CC=O | 122 | -81 |
| aniline | N[C@]12C=C[C@H](C=C1)[C@@H](F)[C@H]2C=O | 133 | +19 |